Hydrogen shift, calculated barrier and reaction energy (electronic energies, gas phase; closed-shell steps only; ±0.5 kcal/mol)

(barrier, reaction energy; kcal/mol)
C[C@H]1C[C@@H](O)CN1C>>CC1C[C-](O)C[NH+]1C  78  +74
C=C1COCCN1>>C=C1CO[CH-]C[NH2+]1  81  +78
CC1(C)NCC1Cl>>CC1(C)[NH2+]C[C-]1Cl  76  +61
CCN1COCC1F>>CC[NH+]1CO[CH-]C1F  86  +74